Calculated reaction energies (electronic energies, gas phase; products apart; closed-shell steps only)

reactant: CS(=O)(=O)COB(O)O
product: CS1(=O)(O)COB(O)O1
reaction energy: 163 ± 3 kJ/mol

reactant: CS(=O)(=O)COB(O)O
product: C=S(=O)(O)COB(O)O
reaction energy: 206 ± 3 kJ/mol

reactant: CS(=O)(=O)COB(O)O
product: CS(=O)(O)=COB(O)O
reaction energy: 251 ± 3 kJ/mol

reactant: CS(=O)(=O)COB(O)O
product: O=S(=O)(CO)CB(O)O
reaction energy: 89 ± 3 kJ/mol

reactant: CS(=O)(=O)COB(O)O
product: CS1(=O)(OB(O)O)CO1
reaction energy: 238 ± 3 kJ/mol

reactant: CS(=O)(=O)COB(O)O
product: COB(O)OCS(=O)O
reaction energy: 82 ± 3 kJ/mol

reactant: Nc1ccc(COB(O)O)cc1
product: NC1=C[C@@H]2OB(O)OC[C@H]2C=C1
reaction energy: 102 ± 4 kJ/mol

reactant: Nc1ccc(COB(O)O)cc1
product: N=C1C=CC(COB(O)O)=CC1
reaction energy: 120 ± 4 kJ/mol

reactant: CN(C)COB(O)O
product: CN1COB(O)C1.O
reaction energy: 163 ± 2 kJ/mol

reactant: CN(C)COB(O)O
product: CN(CO)CB(O)O
reaction energy: 114 ± 2 kJ/mol

reactant: CN(C)COB(O)O
product: C.C=NCOB(O)O
reaction energy: 56 ± 2 kJ/mol

reactant: CN(C)COB(O)O
product: CCN(C)OB(O)O
reaction energy: 106 ± 2 kJ/mol

reactant: OB(O)OCOc1ccccc1
product: C=O.OB(O)Oc1ccccc1
reaction energy: 68 ± 4 kJ/mol

reactant: OB(O)OCOc1ccccc1
product: OB1OCO[C@@H]2C=CC=C[C@H]2O1
reaction energy: 131 ± 4 kJ/mol

reactant: OB(O)OCOc1ccccc1
product: O=COB(O)O.c1ccccc1
reaction energy: -27 ± 4 kJ/mol

reactant: OB(O)OCOc1ccccc1
product: OB(O)OCOC1=CC=C=CC1
reaction energy: 318 ± 4 kJ/mol

reactant: OB(O)OCC(F)F
product: FC1CO1.OB(O)F
reaction energy: 93 ± 2 kJ/mol

reactant: OB(O)OCC(F)F
product: F.OB1OCC(F)O1
reaction energy: 20 ± 2 kJ/mol

reactant: OB(O)OCC(F)F
product: F.OB(O)O/C=C\F
reaction energy: 78 ± 2 kJ/mol

reactant: OB(O)OCC(F)F
product: F.OB(O)O/C=C/F
reaction energy: 84 ± 2 kJ/mol

reactant: OB(O)OCC(F)F
product: OB(O)OC(F)CF
reaction energy: 5 ± 2 kJ/mol

reactant: OB(O)OCC(F)F
product: C=C(F)F.OB(O)O
reaction energy: 107 ± 2 kJ/mol

reactant: OB(O)OCC(F)F
product: CC(F)(F)OB(O)O
reaction energy: -75 ± 2 kJ/mol

reactant: OB(O)OCCl
product: C=O.OB(O)Cl
reaction energy: 97 ± 2 kJ/mol

reactant: OB(O)OCCl
product: O=CCl.OBO
reaction energy: 191 ± 2 kJ/mol

reactant: CC(=O)OCOB(O)O
product: CC(=O)OB(O)OCO
reaction energy: 22 ± 3 kJ/mol

reactant: CC(=O)OCOB(O)O
product: C=O.CC(=O)OB(O)O
reaction energy: 71 ± 3 kJ/mol

reactant: CC(=O)OCOB(O)O
product: CC=O.O=COB(O)O
reaction energy: 69 ± 3 kJ/mol

reactant: CC(=O)OCOB(O)O
product: C=C(O)OCOB(O)O
reaction energy: 119 ± 3 kJ/mol

reactant: CC(=O)OCOB(O)O
product: C=C=O.OCOB(O)O
reaction energy: 156 ± 3 kJ/mol

reactant: OB(O)OCc1ccccc1
product: OB1OCC2(C=CC=CC2)O1
reaction energy: 103 ± 3 kJ/mol

reactant: OB(O)OCc1ccccc1
product: OB1OC[C@@H]2C=CC=C[C@H]2O1
reaction energy: 104 ± 3 kJ/mol